Ring opening, calculated (gas phase, electronic energies; closed-shell steps only; from a machine-learned potential)

(barrier, reaction energy; kcal/mol)
CB(C)C1=NNO1 → CB(C)C#[N+]N[O-]: 39.1 ± 0.5, 28.7 ± 0.5
O/C(Br)=C1/SC1Br → [OH+]=C(Br)/C([S-])=C\Br: 23.0 ± 2.1, 20.0 ± 2.1
N=C=CSC1=CNCC1 → C=[NH+][CH-]C(=C)SC=C=N: 72.3 ± 2.1, 38.2 ± 0.6
FC1(Br)C=C(Br)C1=S → F/C(Br)=C/C(Br)=C=S: 33.9 ± 0.6, 4.5 ± 0.6
CC1=C[C]OC1(O)CN → C/C(C=C=O)=C(/O)CN: 21.4 ± 0.6, -35.1 ± 0.6
C=C1C=C(Cl)C1N → C=C=C/C(Cl)=C\N: 45.9 ± 0.5, 2.2 ± 0.5
CB(C)C1=NNO1 → CB(C)C(=O)N=N: 19.9 ± 0.5, -31.9 ± 0.5
O/C(=C(\F)Cl)C1(O)NO1 → [O-]/[NH+]=C(O)/C(O)=C(/F)Cl: 36.3 ± 0.7, -12.0 ± 0.6
C=CCOC1CSS1 → C=CC/[O+]=C/CS[S-]: 37.8 ± 2.1, 34.5 ± 2.1
O=C1CC2=C1CN2 → C=C1NCC1=C=O: 14.8 ± 0.5, -31.7 ± 0.5